Calculated reactions (gas phase, electronic energies; machine-learned potential, ±0.7 kcal/mol)

C/N=C(/N)C(Br)CN[SiH3]
→ CNC(=N)C(Br)CN[SiH3]: activation energy 47.0 kcal/mol  ([1,3] hydrogen shift)
→ CN=C=N.[SiH3]NCCBr: activation energy 91.9 kcal/mol